Loss of hydrogen sulfide, calculated barrier and reaction energy (electronic energies, gas phase; products apart; closed-shell steps only; ±0.6 kcal/mol)

barrier, reaction energy in kcal/mol
CC[C@]1(NCS)C=N[C@H]1Cl | C=N[C@@]1(CC)C=N[C@H]1Cl.S | 43 | 17
CC(C)(C)C(S)=C=CO | CC(C)(C)C#CC=O.S | 44 | 13
O=C=C=CC(=S)C(O)S | O=C=C=CC(=S)C=O.S | 52 | 17
CC[C@H](C)[C@](C)(S)CC | C/C=C(/C)C(C)CC.S | 63 | 20
CC(S)CCCF | C=CCCCF.S | 69 | 22
CC(S)CCCF | C/C=C/CCF.S | 70 | 20
CC(C)(F)CCS | C=CC(C)(C)F.S | 71 | 22
CSCC(S)C(C)C | CSCC=C(C)C.S | 72 | 19
COC(P)CCS | C=CC(P)OC.S | 72 | 22
CC(F)(S)CF | C=C(F)CF.S | 73 | 24
C[C@H](C(=O)O)[C@H](S)CCF | CC(/C=C/CF)C(=O)O.S | 73 | 21
COC(N)OCCPS | COC(N)OCC=P.S | 76 | 37